Computed reactions, easiest found (gas phase, electronic energies; relative to separate molecules; ±0.8 kcal/mol)

O=NCO.O=[S+]S[BH2-][C@H]1O[C@H]1F
  O=S(O/N=C\O)[SH+][BH2-]C1OC1F   activation energy 19.4 kcal/mol   reaction energy -24.2 kcal/mol
  O=N[S+](OCO)S[BH2-]C1OC1F   activation energy 31.6 kcal/mol   reaction energy -6.4 kcal/mol